Computed reactions and barriers (gas phase, no zero-point energy; products apart; machine-learned potential)

CC(C)=N[CH:1]1[CH2:2][C:3](=O)[O:4]1>>CC(C)=N[CH:1]=[O:4].O=[C:3]=[CH2:2]
broken C1-C2, C3-O4
reaction energy 23.9 ± 0.6 kcal/mol, activation energy 49.2 ± 0.6 kcal/mol

CC(=N[CH:2]1OC(=O)[CH2:3]1)[CH3:1]>>CC(/N=[CH:2]/OC(=O)[CH3:3])=[CH2:1]
broken C1-H4, C2-C3; formed C3-H4
reaction energy 0.4 ± 0.6 kcal/mol, activation energy 64.9 ± 0.6 kcal/mol

CC([CH3:1])=[N:2]C1CC(=O)O1>>CC(=[CH2:1])[NH:2]C1CC(=O)O1
broken C1-H3; formed N2-H3
reaction energy 2.0 ± 0.6 kcal/mol, activation energy 65.9 ± 0.6 kcal/mol

CC(=NC1C[C:2](=O)[O:3]1)[CH3:1]>>CC1=NC([OH:3])C[C:2](=O)[CH2:1]1
broken C1-H4, C2-O3; formed C1-C2, O3-H4
reaction energy -8.0 ± 0.6 kcal/mol, activation energy 79.1 ± 0.7 kcal/mol


CC#CS[C:1][C:2](=N)[F:3]>>CC#CS[C:1](=[C:2]=N)[F:3]
broken C2-F3; formed C1-F3
reaction energy -17.5 ± 0.6 kcal/mol, activation energy 33.8 ± 0.6 kcal/mol

CC#[C:1][S:2][C:3]C(=N)F>>CC#[C:1][C:3](C(=N)F)=[S:2]
broken C1-S2; formed C1-C3
reaction energy -48.3 ± 0.6 kcal/mol, activation energy 36.0 ± 2.1 kcal/mol

CC#CS[C:1]C(F)=[NH:2]>>CC#CS[CH:1]1C(F)=[N:2]1
broken N2-H3; formed C1-N2, C1-H3
reaction energy -9.4 ± 0.6 kcal/mol, activation energy 37.9 ± 0.6 kcal/mol

CC#CS[C][C:1]([F:2])=[NH:3]>>CC#CS[C][C:1]#[N:3].[FH:2]
broken C1-F2, N3-H4; formed F2-H4
reaction energy 0.2 ± 0.6 kcal/mol, activation energy 41.5 ± 0.6 kcal/mol

C[C:1]#CS[C:2]C(F)=[NH:3]>>C/[CH:1]=[C-]/[S+]=[C:2]1C(F)=[N:3]\1
broken N3-H4; formed C1-H4, C2-N3
reaction energy 33.0 ± 0.6 kcal/mol, activation energy 43.5 ± 0.6 kcal/mol